Calculated reactions, lowest barriers found (gas phase, no zero-point energy; products apart; machine-learned potential)

**C#CC/C=C/C(=C)C(C)(C)C**
* C#CCC1C=C(C(C)(C)C)C1, barrier 175 ± 2 kJ/mol; ΔE +16 ± 2 kJ/mol
* CC(C)(C)C1=CC2CC2=CC1, barrier 184 ± 2 kJ/mol; ΔE -25 ± 2 kJ/mol

* * *

**C=CC(OC(=O)CC(N)=O)C(C)C**
* CC(C)/C=C/COC(=O)CC(N)=O, barrier 185 ± 4 kJ/mol; ΔE +2 ± 4 kJ/mol
* C=CC(OC(=O)CC(=N)O)C(C)C, barrier 196 ± 4 kJ/mol; ΔE +54 ± 4 kJ/mol
* C=CC=C(C)C.NC(=O)CC(=O)O, barrier 208 ± 4 kJ/mol; ΔE +44 ± 4 kJ/mol
* CC(C)[C@@H]1OC(=O)C=C(N)O[C@H]1C, barrier 260 ± 4 kJ/mol; ΔE +46 ± 4 kJ/mol

* * *

**C=C=C(Cl)NNO**
* C=CC(=N)Cl.N=O, barrier 106 ± 2 kJ/mol; ΔE -55 ± 9 kJ/mol
* C=C/C(Cl)=[NH+]\N[O-], barrier 131 ± 2 kJ/mol; ΔE +26 ± 9 kJ/mol
* C=C=C(Cl)N=N.O, barrier 178 ± 2 kJ/mol; ΔE -79 ± 2 kJ/mol
* C=C=C(N)Cl.N=O, barrier 212 ± 2 kJ/mol; ΔE +49 ± 2 kJ/mol
* C=C/C(Cl)=N/NO, barrier 218 ± 2 kJ/mol; ΔE -114 ± 2 kJ/mol